Loss of hydrogen sulfide, calculated barrier and reaction energy (gas phase, no zero-point energy; products apart; closed-shell steps only; machine-learned potential)

(barrier, reaction energy; kcal/mol)
CCN1COC1(C)S → C=C1OCN1CC.S: 38.1 ± 0.6, 19.1 ± 0.6
OC1(S)CNCNO1 → O=C1CNCNO1.S: 49.4 ± 0.6, 5.9 ± 0.6
C/C=C(/C[SiH3])C(N)S → C=C/C(=C\N)C[SiH3].S: 47.5 ± 0.6, 15.0 ± 0.6
CCC(S)(CC)C[SiH3] → CCC(=C[SiH3])CC.S: 59.9 ± 0.6, 18.3 ± 0.6
O/C=N\CPS → C1=NCPO1.S: 47.3 ± 0.4, 5.0 ± 0.4
C=CC(C)(S)CCOC → C=C/C(C)=C/COC.S: 60.0 ± 2.1, 16.6 ± 0.6